Computed reactions and barriers (gas phase, no zero-point energy; reactants and products apart; closed-shell steps only; from a machine-learned potential)

reactant: O=C(CCO)O[OH:1].c1c[cH:2][nH:3]c1
product: C1=C[CH2:2][N:3]=C1.O=C(CCO)O[OH:1]
bonds: broken O1–H4, N3–H5; formed O1–H5, H4–C2
barrier: 42.1 ± 0.8 kcal/mol
reaction energy: 14.8 ± 0.8 kcal/mol

reactant: OC[CH2:1]C(OO)=[O:2].c1c[cH:3][cH:4][nH]1
product: OC/[CH:1]=C(\OO)[O:2][CH:4]1NC=C[CH2:3]1
bonds: broken C1–H5; formed O2–C4, H5–C3
barrier: 53.4 ± 0.8 kcal/mol
reaction energy: 33.6 ± 0.8 kcal/mol

reactant: OCC[C:1](OO)=[O:2].c1c[nH:4]c[cH:3]1
product: OCC[C@@:1](OO)([OH:2])[C@@H:3]1C=C[N:4]=C1
bonds: broken N4–H5; formed C1–C3, O2–H5
barrier: 54.9 ± 0.9 kcal/mol
reaction energy: 17.6 ± 0.8 kcal/mol

---

reactant: OCCCC(=[O:1])[O:2][OH:3].[SiH4:4]
product: OCCCC([OH:1])=[O:2].[OH:3][SiH3:4]
bonds: broken O2–O3, O3–H5, Si4–H6; formed O1–H5, O3–Si4, O3–H6
barrier: 22.7 ± 0.7 kcal/mol
reaction energy: -98.3 ± 0.6 kcal/mol

reactant: O=C(CCC[OH:1])OO.[SiH4:2]
product: O=C(CCC[O:1][SiH3:2])OO.[H:3][H:4]
bonds: broken O1–H3, Si2–H4; formed O1–Si2, H3–H4
barrier: 37.9 ± 0.6 kcal/mol
reaction energy: -16.6 ± 0.6 kcal/mol

reactant: OCCC[C:1](OO)=[O:2].[SiH4:3]
product: OCCC[CH:1](OO)[O:2][SiH3:3]
bonds: broken Si3–H4; formed C1–H4, O2–Si3
barrier: 41.7 ± 0.6 kcal/mol
reaction energy: -24.6 ± 0.6 kcal/mol

reactant: O=[C:1](CCCO)[O:2]O.[SiH4:3]
product: O=[CH:1]CCCO.O[O:2][SiH3:3]
bonds: broken C1–O2, Si3–H4; formed C1–H4, O2–Si3
barrier: 48.1 ± 0.7 kcal/mol
reaction energy: -7.9 ± 0.6 kcal/mol

---

reactant: CC(=O)O[OH:1].[SiH4:2]
product: CC(=O)O[O:1][SiH3:2].[H:3][H:4]
bonds: broken O1–H3, Si2–H4; formed O1–Si2, H3–H4
barrier: 39.9 ± 0.4 kcal/mol
reaction energy: -9.6 ± 0.4 kcal/mol

reactant: C[C:1](OO)=[O:2].[SiH4:3]
product: C[CH:1](OO)[O:2][SiH3:3]
bonds: broken Si3–H4; formed C1–H4, O2–Si3
barrier: 39.9 ± 0.4 kcal/mol
reaction energy: -26.4 ± 0.4 kcal/mol

reactant: C[C:1](=O)[O:2]O.[SiH4:3]
product: C[CH:1]=O.O[O:2][SiH3:3]
bonds: broken C1–O2, Si3–H4; formed C1–H4, O2–Si3
barrier: 45.9 ± 0.4 kcal/mol
reaction energy: -7.5 ± 0.4 kcal/mol